Calculated reaction energies (electronic energies, gas phase; relative to separate molecules; closed-shell steps only; machine-learned potential, ±0.7 kcal/mol)

reaction, reaction energy (kcal/mol)
B[C@]1(C)CC[C@](C)(O)[C@H]1O>>B[C@](C)(CC)[C@H](O)C(C)=O  4
FC1(F)NO1.S=C1NCS1>>FC1(F)NS[C]NCSO1  -20